Loss of ethylene, calculated (electronic energies, gas phase; closed-shell steps only; ±0.6 kcal/mol)

(barrier; kcal/mol)
- C=C1N(C)CP1CC → C=C.CC1=PCN1C: 52
- CCC(=C=CF)CC → C=C.CCC#CCF: 58
- CCN[C@@H](C)[C@@H](C)C=S → C=C.C[C@H](N)[C@@H](C)C=S: 73
- CCC1CCC(C)=C=C1C → C=C.CC1=CCCC(C)=C1: 50
- CC/N=C/CCC(C)Cl → C=C.CC(Cl)CCC=N: 71
- CC/C(C#N)=N/C → C=C.CN=C=C=N: 79